Computed reactions, easiest found (gas phase, no zero-point energy; products apart; closed-shell steps only; from a machine-learned potential)

**CC[C@@H](C(C)=S)[C@H](C)SC**

| product | barrier (kJ/mol) | reaction energy (kJ/mol) | kind |
|---|---|---|---|
| C=C(S)[C@H](CC)[C@H](C)SC | 254 ± 3 | +24 ± 3 | [1,3] hydrogen shift |
| C=S.CCC(CC)C(C)=S | 303 ± 9 | +110 ± 3 |  |
| C=CC(CC)C(C)=S.CS | 311 ± 3 | +100 ± 3 | loss of methanethiol |
| CCC(CCSC)C(C)=S | 404 ± 3 | +1 ± 3 |  |


**C=C1COC(CF)C=N1**

| product | barrier (kJ/mol) | reaction energy (kJ/mol) | kind |
|---|---|---|---|
| CC1=NC=C(CF)OC1 | 242 ± 3 | -37 ± 3 | [1,5] hydrogen shift |
| C=C1COC(=C)C=N1.F | 263 ± 3 | +13 ± 3 | loss of hydrogen fluoride |
| CC1=N[C@@H]2[C@@H](F)[C@@H]2OC1 | 314 ± 9 | +42 ± 3 |  |
| C=C(CO)/N=C\C=C/F | 318 ± 3 | +39 ± 3 |  |
| [C-]#[N+]C(=C)COCCF | 372 ± 3 | +90 ± 3 |  |


**C=C1SCCC=C1C**

| product | barrier (kJ/mol) | reaction energy (kJ/mol) | kind |
|---|---|---|---|
| CC1=C(C)SCC=C1 | 275 ± 2 | -3 ± 2 | [1,5] hydrogen shift |
| C=C/C=C(/C)C(=C)S | 293 ± 2 | +84 ± 2 |  |
| CC1=CCCC12CS2 | 312 ± 9 | +3 ± 2 |  |


**CCSC(=O)OF**

| product | barrier (kJ/mol) | reaction energy (kJ/mol) | kind |
|---|---|---|---|
| C=C.OC(=S)OF | 226 ± 2 | +142 ± 2 | loss of ethylene |
| CCOC(=S)OF | 259 ± 2 | +58 ± 2 | [1,3] shift of a group |


**NCCC1CC=C1O**

| product | barrier (kJ/mol) | reaction energy (kJ/mol) | kind |
|---|---|---|---|
| C=C/C(O)=C/CCN | 173 ± 2 | -10 ± 2 | ring opening |
| C=C/C(O)=C\CCN | 196 ± 2 | -5 ± 2 | ring opening |
| NCCCCC=C=O | 223 ± 3 | -20 ± 2 |  |
| C=CN.OC1=CCC1 | 278 ± 2 | +111 ± 2 |  |
| NCCC1CCC1=O | 304 ± 2 | -40 ± 2 |  |
| C=CC1CC=C1O.N | 327 ± 2 | +87 ± 2 | loss of ammonia |


**C=COC=C=S**

| product | barrier (kJ/mol) | reaction energy (kJ/mol) | kind |
|---|---|---|---|
| S=C1C[C@@H]2O[C@H]12 | 120 ± 2 | +4 ± 2 |  |
| C=C[O+]=C=C[S-] | 196 ± 2 | +139 ± 2 | [1,2] hydrogen shift |
| C#CS.C=C=O | 236 ± 2 | +50 ± 2 | loss of ketene |